Loss of formic acid, calculated barrier (gas phase, no zero-point energy; closed-shell steps only; from a machine-learned potential)

(barrier; kcal/mol)
O=COC(O)(Br)CF → O=C(Br)CF.O=CO: 18.3 ± 0.6
C/C=C(\N=C\O)N(C)OCO → CCC(/N=C/O)=N\C.O=CO: 25.2 ± 0.8
C=CC(N)OCO → C/C=C/N.O=CO: 38.9 ± 0.5
C=CC(C=O)OCO → C/C=C/C=O.O=CO: 45.1 ± 0.3
O=COC(O)(Br)CF → O/C(Br)=C\F.O=CO: 55.5 ± 0.6
OCOC(F)=C=C=S → FC#CC=S.O=CO: 63.3 ± 0.6
C=C1CNCC1(Cl)C(O)O → C=C1CNCC1Cl.O=CO: 83.5 ± 0.7